Computed activation energies (gas phase, electronic energies; relative to separate molecules; closed-shell steps only)

CC(C)(C)[SiH2]Cl
- C=C(C)C.[SiH3]Cl: barrier 75.2 ± 0.5 kcal/mol
- C[SiH2]C(C)(C)Cl: barrier 75.5 ± 0.4 kcal/mol
- CC1(C)C[SiH2]1.Cl: barrier 77.4 ± 0.4 kcal/mol
- C.C=C(C)[SiH2]Cl: barrier 88.6 ± 2.0 kcal/mol
- CC1(C)C[SiH]1Cl.[H][H]: barrier 91.2 ± 0.4 kcal/mol
- CC(C)C[SiH2]Cl: barrier 121.1 ± 0.5 kcal/mol


C[C@H](OO)[C@@]1(N)CO1
- C[C@@H]1OO[C@]1(N)CO: barrier 25.9 ± 0.6 kcal/mol
- CC(OO)C(=N)CO: barrier 41.9 ± 0.6 kcal/mol


N#CC1=NCC1=O.[C-]#[N+]C/C=C/Cl
- N=C(C#[N+][CH-]/C=C/Cl)C1=NCC1=O: barrier 37.9 ± 0.9 kcal/mol
- C=C=CCl.[C-]#[N+]C(=N)C1=NCC1=O: barrier 88.0 ± 0.9 kcal/mol


C[C@]12S[Si@@]1(C)C(=S)O[C@@H]2P
- C/C(=C\P)S[Si](C)([S-])C#[O+]: barrier 23.2 ± 0.7 kcal/mol
- C/C=C(\P)OC(=S)[Si](C)=S: barrier 42.8 ± 0.7 kcal/mol
- C=C1[C@@H](P)OC(=S)[Si@]1(C)S: barrier 46.8 ± 0.7 kcal/mol
- C[C@]1(C(=O)P)S[Si@@]1(C)C=S: barrier 71.0 ± 0.7 kcal/mol


CC1=CCC1.N=C=CC(S)Br
- CC1([C@H](C#N)[C@@H](S)Br)CCC1: barrier 19.7 ± 0.8 kcal/mol
- C[C@H]1CC[C@@H]1C(=N)/C=C(/S)Br: barrier 31.8 ± 0.8 kcal/mol


N[C@H]1O[SiH2][C@@H]([C@H]2NS2)[C@@H]1O
- N=C[C@@H](O)[C@@H]([SiH2]O)[C@H]1NS1: barrier 48.8 ± 0.7 kcal/mol
- N[C@H]1O[SiH2]/C(=C/NS)[C@@H]1O: barrier 53.9 ± 0.7 kcal/mol
- N[C@@H]1C=C([C@H]2NS2)[SiH2]O1.O: barrier 66.4 ± 0.7 kcal/mol
- N=C[C@@H]1[SiH2]O[C@H](N)[C@H]1[OH+][S-]: barrier 67.8 ± 2.1 kcal/mol


C=C1C[C@H](O)[C@@H]1[C@H](O)S
- C=C1C[C@H](O)[C@@H]1C=S.O: barrier 36.6 ± 0.6 kcal/mol
- CC1=CC(O)C1.O=CS: barrier 49.0 ± 0.6 kcal/mol
- CC1=CC(O)C1.OC=S: barrier 51.3 ± 0.6 kcal/mol
- C=C(C)[C@H](C=O)[C@H](O)S: barrier 78.2 ± 0.6 kcal/mol
- C=C(CC=O)CC(O)S: barrier 82.7 ± 0.6 kcal/mol


C[C@]1(C#CNN)N[C@]1(N)Cl
- CC(Cl)(C#CNN)C(=N)N: barrier 29.6 ± 0.7 kcal/mol
- CC(=C=CNN)NC(=N)Cl: barrier 38.7 ± 0.7 kcal/mol
- CC(=C=C=NN)C(N)(N)Cl: barrier 46.0 ± 0.7 kcal/mol
- CC(N)(C#CNN)C(=N)Cl: barrier 50.1 ± 0.7 kcal/mol
- CC1(C#CNN)N=C1Cl.N: barrier 57.0 ± 0.7 kcal/mol


C=C(C)C(C)C#CF
- C[C@H]1C2=C(F)C[C@@]21C: barrier 51.7 ± 0.6 kcal/mol
- C[C@H]1C2=C(F)C[C@]21C: barrier 55.4 ± 2.1 kcal/mol
- CC1=C(C)CC(F)=C1: barrier 60.1 ± 0.6 kcal/mol
- CC1=CC(C)=C(F)C1: barrier 67.6 ± 0.6 kcal/mol


CN(N)CP(C)S
- C/N=C\P(C)S.N: barrier 67.0 ± 0.5 kcal/mol
- CN(C)N.CP=S: barrier 69.4 ± 0.5 kcal/mol


CC[C@H]1C[C@@](C)(N)C=CCS1
- C=CCC(C)(N)CC(=S)CC: barrier 48.1 ± 0.8 kcal/mol
- C=C=C[C@](C)(N)C[C@@H](S)CC: barrier 74.3 ± 2.2 kcal/mol
- CC/C=C/C(C)(N)/C=C\CS: barrier 75.3 ± 0.8 kcal/mol
- C=CCSC(CC)CC(C)=N: barrier 87.9 ± 0.8 kcal/mol


CC(=O)[SH+]CCC(=O)O
- C=C(O)[SH+]CCC(=O)O: barrier 84.1 ± 0.7 kcal/mol